Calculated relative energies of isomers, kJ/mol (electronic energies, gas phase; best shapes found; ±3 kJ/mol)

C=C1C=CC(Cl)=C(C=O)O1 < C=C1CC=C(Cl)C(=C=O)O1 < O=C=C=C(Cl)C1CC(=O)C1 < O=C1C[C@]23CC=C(Cl)[C@]12O3 < C=C1CC2C(=O)C(=C2Cl)O1
0, 71, 84, 128, 282